Calculated barriers (gas phase, no zero-point energy; ±1.9 kJ/mol)

From CC#CC1(C)CCC=C1CC
→ C/C=C1\[C@]2(C)CC=C[C@]12CC: Ea = 227 kJ/mol